Easiest reactions found, calculated (gas phase, no zero-point energy; relative to the pair in contact; ±0.8 kcal/mol)

reaction, barrier, reaction energy (kcal/mol)
Cc1ccc(C2=CC2)cc1.[F-]>>Cc1ccc([C-]2CC2F)cc1,11.9,-0.2